Isomers by computed energy, kJ/mol (gas phase, no zero-point energy; best shapes found)

C=NC1=CNC(=C)CC=C1  0
C=N[C@@]12C=NC(=C)C[C@@H]1C2  39 ± 3
C=NC1=CN=C2CCC1C2  91 ± 3
C=N[C@]12[C@@H]3[C@H]1CC(C)=N[C@@H]32  120 ± 3
C=C=N/C=C(\CC=C)N=C  131 ± 3

C=C(CBr)SC=O  0
CC(=S)C(Br)C=O  11 ± 2
C=C(S)C(Br)C=O  26 ± 2
C=C1S[C@@H](O)[C@H]1Br  33 ± 2

C=C1C[C@@H](C)[C@H](N)C1=O  0
C[C@@H]1C[C@@]2(C)N[C@@H]1C2=O  73 ± 3
C=C(CCC)C(=O)C=N  75 ± 3
C=C(C=O)CC(C)C=N  79 ± 3
CC(=C=O)C/C(C)=C/N  90 ± 3
C=C1C[C@@H](C)[C@@H]2N[C@]12O  91 ± 3
CC(=C=O)CC(C)C=N  92 ± 3
C=CCC(=C)/C(O)=C\N  135 ± 3

CNN=C=O  0
O=C1CNN1  13 ± 1
C=C(O)N=N  29 ± 2
OC1=NNC1  66 ± 1
OC1[CH-][NH+]=N1  217 ± 2

C=N/N=C(\N)NC  0
C/N=N\C(=N)NC  79 ± 2
C=N[N-]C(=N)[NH2+]C  130 ± 2

CC1C=C(C=S)C=C1N  0
C/C=C/C(C#CN)=C/S  149 ± 3
C/C=C/C(=C=CN)C=S  159 ± 3
CC/C=C(/C#CN)C=S  168 ± 3
C/C=C/C1=C(C=N)C1S  203 ± 3
C/C=C/C(C=C=[NH2+])=C/[S-]  220 ± 3

C=C(O)C(C)=C=O  0
C=C(O)C(=C)C=O  1 ± 1
CC1(C=O)CC1=O  62 ± 1
C=C1OC1(C)C=O  92 ± 1

B/C=C/CC(F)Cl  0
B/C=C/C(F)CCl  7 ± 2
BC(F)/C=C/CCl  36 ± 2
F[C@@H](CCl)[C@@H]1BC1  58 ± 2
BC[C@@H]1[C@H](F)[C@H]1Cl  74 ± 2

CC1=CCSP(C)O1  0
C=CC(C)(C)OP=S  22 ± 2
C=PSCCC(C)=O  93 ± 2
C=PO/C(C)=C\CS  149 ± 2

CC(C)(C=O)C(N)F  0
CNC(F)/C(C)=C\O  53 ± 2
CO/C=C(/C)C(N)F  88 ± 2